Calculated reactions, lowest barriers found (gas phase, electronic energies; products apart; machine-learned potential)

Reactant: SCCl
Product: C=S.Cl
Barrier: 202 ± 1 kJ/mol
Reaction energy: 78 ± 1 kJ/mol

Reactant: SCCl
Product: CSCl
Barrier: 326 ± 1 kJ/mol
Reaction energy: 2 ± 1 kJ/mol

Reactant: SCCl
Product: S=CCl.[H][H]
Barrier: 373 ± 1 kJ/mol
Reaction energy: 137 ± 1 kJ/mol


Reactant: C[C@H](O)[C@](C)([SiH3])C=N
Product: C/C([SiH3])=C/N.CC=O
Barrier: 127 ± 2 kJ/mol
Reaction energy: 64 ± 2 kJ/mol

Reactant: C[C@H](O)[C@](C)([SiH3])C=N
Product: C/C([SiH3])=C\N.CC=O
Barrier: 146 ± 2 kJ/mol
Reaction energy: 59 ± 2 kJ/mol

Reactant: C[C@H](O)[C@](C)([SiH3])C=N
Product: C=CC(C)([SiH3])C=N.O
Barrier: 295 ± 2 kJ/mol
Reaction energy: 70 ± 2 kJ/mol